Easiest reactions found, calculated (gas phase, no zero-point energy; reactants and products apart; closed-shell steps only; machine-learned potential)

Reactions of C=C=C=NC#CBr

| product | barrier (kJ/mol) | reaction energy (kJ/mol) | kind |
|---|---|---|---|
| C#CC1=NC/1=C\Br | 235 ± 3 | -18 ± 2 |  |
| C=C1C#[N+][C-]=C1Br | 243 ± 9 | +79 ± 3 | ring closure (ring of 5) |
| BrC1=C=NC#CC1 | 252 ± 2 | +202 ± 9 | ring closure (ring of 6) |
| C#CBr.C#CC#N | 325 ± 3 | -28 ± 2 |  |

* * *

Reactions of O=C1CC2=NCP1CC2

| product | barrier (kJ/mol) | reaction energy (kJ/mol) | kind |
|---|---|---|---|
| C=NC(=C)CC(=O)P=C | 119 ± 3 | +9 ± 3 |  |
| O=C1C=C2CCP1CN2 | 143 ± 3 | +2 ± 3 | [1,3] hydrogen shift |
| O=C1C[C@]23C[C@H]2P1CN3 | 180 ± 3 | +37 ± 3 |  |
| O=C1CC2=CCP1CN2 | 202 ± 3 | +14 ± 3 | [1,3] hydrogen shift |
| OC1=CC2=NCP1CC2 | 297 ± 3 | +50 ± 3 | [1,3] hydrogen shift |

* * *

Reactions of O=C(CO)C(=S)Cl

| product | barrier (kJ/mol) | reaction energy (kJ/mol) | kind |
|---|---|---|---|
| Cl.O=C1COC1=S | 178 ± 2 | +67 ± 2 | loss of hydrogen chloride |
| O=C/C(O)=C(\S)Cl | 198 ± 9 | -12 ± 2 |  |
| O=C1COC1(S)Cl | 200 ± 2 | +50 ± 2 |  |
| OC1(C(=S)Cl)CO1 | 252 ± 2 | +78 ± 2 |  |
| O/C=C(/O)C(=S)Cl | 288 ± 2 | -11 ± 2 | [1,3] hydrogen shift |

* * *

Reactions of C=NCOCS.O/N=C\C1CO1

| product | barrier (kJ/mol) | reaction energy (kJ/mol) | kind |
|---|---|---|---|
| O=N[C@H](CNCOCS)[C@@H]1CO1 | 132 ± 4 | -26 ± 4 | addition |
| ON(/C=C1\CO1)CNCOCS | 175 ± 4 | +7 ± 4 | addition |
| ON[C@H](C/N=C\OCS)[C@@H]1CO1 | 178 ± 4 | -84 ± 4 | addition |